Addition: 25 computed examples (electronic energies, gas phase; relative to separate molecules; closed-shell steps only; from a machine-learned potential)

barrier, reaction energy in kcal/mol
O=C=CC(F)(F)F.[CH2-][S+](C)C>>C[S+](C)C/C([O-])=C/C(F)(F)F  -4.7 ± 0.8  -33.1 ± 0.8
C1=C2OC2SN1.O=C1NSC1Br>>BrC1=C(O[C@@H]2NS[C@H]3O[C@H]32)NS1  10.2 ± 0.9  -34.6 ± 0.8
C[C@@H]1B[C@H]1P.O=C1OCC1=S>>C[C@@H]1B[C@H]1PSC1=C(O)OC1  12.7 ± 0.8  -11.5 ± 0.8
CC1(C)OBS1.OC/N=N/C=S>>CC1(C)OB(S/C=N\NCO)S1  15.8 ± 0.8  -51.5 ± 0.8
N/C(Br)=C(/O)Cl.S=C(Cl)N1CS1>>N[C@@](Br)(S[C@H](Cl)N1CS1)C(=O)Cl  21.8 ± 0.8  -31.5 ± 0.8
N/N=C(\O)CF.OC1CCOO1>>NN[C@@](O)(CF)O[C@@H]1CCOO1  30.1 ± 0.9  -8.2 ± 0.8
C=C(C)C(S)S.C=C1NC1CBr>>C=C(C)[C@@H](S)SC[C-]1[NH2+][C@H]1CBr  30.3 ± 0.8  15.7 ± 0.8
C=CCC(=N)N.C=CN>>N=CCCCCC(=N)N  31.6 ± 0.6  -25.7 ± 0.6
C=C(C)C(S)S.C=C1NC1CBr>>CC(C)(CC1=NC1CBr)C(S)S  31.7 ± 0.8  -31.2 ± 0.8
C=C(C)C(S)S.C=C1NC1CBr>>C[C@@H](CCC1=N[C@H]1CBr)C(S)S  32.2 ± 0.8  -29.1 ± 0.8
CC[SiH2]C=S.SCC1BO1>>CC[SiH2]CSSCC1BO1  35.4 ± 0.7  -31.2 ± 0.7
NC(N)C(=O)Br.S=C1C=CCO1>>NC(N)[C@@](O)(Br)[C@@H]1C=COC1=S  38.7 ± 0.8  -10.9 ± 0.8
C/C(Cl)=C/SS.C=CN(C)PC>>C=C(Cl)[C@@H](SS)[C@H](C)N(C)PC  39.0 ± 0.8  -16.1 ± 0.9
CCPC(C)=O.COC(C)(N)S>>CCP[C@@](C)(O)S[C@@](C)(N)OC  39.0 ± 0.8  -8.7 ± 0.8
C=C(C#N)CBr.N=C(F)C=O>>N#C/C(=C\Br)COCC(=N)F  42.7 ± 0.8  -6.7 ± 0.8
C1=CPOC1.S[C@]12C[C@H](C1)P2>>C1C[C@@H](S[C@]23C[C@H](C2)P3)PO1  43.9 ± 0.8  -24.1 ± 0.8
CC(C)(Br)CF.CN=C=C=NC>>C/N=C(/[C]NC)C(F)C(C)(C)Br  43.9 ± 0.9  -17.3 ± 0.8
CN/N=C(/C)F.[SiH3]/C=C/CS>>C/C(F)=N/N(C)C(C[SiH3])CS  46.3 ± 0.8  -16.5 ± 0.8
CC=C=CCS.CS/N=C(/C)Cl>>CC#C[C@@H](CS)N(SC)[C@@H](C)Cl  49.2 ± 2.2  -8.4 ± 0.8
CC1=NCC=C1.O=C(O)OCO>>CC1=NCC(OCOC(=O)O)C1  52.0 ± 0.8  -8.6 ± 0.8
CC[SiH2]C=S.SCC1BO1>>CC[SiH2][C@@H](S)[C@@]1(CS)BO1  52.3 ± 0.7  -28.7 ± 0.7
C=C([SiH3])CO.CNC#CC#N>>C=C([SiH3])COC(=N)C#CNC  56.5 ± 0.8  -10.1 ± 0.8
CC(N)SC=S.CCPSCC>>CCSP[C@@H](C)[C@H](S)S[C@@H](C)N  64.9 ± 0.8  -12.1 ± 0.8
NC(N)C(=O)Br.S=C1C=CCO1>>NC(NSC1=CCCO1)C(=O)Br  77.8 ± 0.8  4.8 ± 0.8
CN/N=C(/C)F.[SiH3]/C=C/CS>>C/C(F)=N/N(C)C([SiH3])CCS  79.9 ± 0.8  -13.6 ± 0.8